Calculated relative energies of isomers, kJ/mol (electronic energies, gas phase; best shapes found; machine-learned potential)

C=CC(=C)CP < C1CC2(C1)CP2 < PCC1=CCC1
0, 22 ± 2, 38 ± 2

---

C/C1=N/C(=C\Br)OCS[SiH2]O1 < C/C1=N/C(=C/Br)OCS[SiH2]O1 < CC(=O)/N=C1/OCS[SiH2]C1Br < C/C(O)=N/[C@@]12O[C@@H]1S[SiH2][C@@H]2Br < C=C(O)/N=C1/OCS[SiH2]C1Br
0, 2 ± 3, 39 ± 3, 68 ± 3, 112 ± 3

---

C=C[C@@]1(O)CCO[C@]1(C)O < C=CC(O)(CCO)C(C)=O < C=CC(=O)C(C)(O)OCC
0, 17 ± 2, 27 ± 2

---

CC(=O)C1=C(C)COC1 < C=C(O)C1=C(C)COC1 < C=C1COC/C1=C(\C)O < CC1(O)CC2=C1COC2
0, 43 ± 2, 52 ± 2, 151 ± 2